Substituent effects on [R]C=CCBr, calculated (electronic energies, gas phase; closed-shell steps only; lowest routes found)

R = vinyl: C=C/C=C/CBr → C=C[C@H]1C[C@@H]1Br

barrier, reaction energy (kcal/mol)
- vinyl  53 ± 2  12 ± 1
- silyl  59 ± 2  8 ± 1
- dimethylphosphino  59 ± 2  7 ± 1
- fluoromethyl  60 ± 2  8 ± 1
- difluoromethyl  62 ± 2  7 ± 1